Computed reactions and their energies (electronic energies, gas phase; products apart; machine-learned potential, ±2 kJ/mol)

# C[C@H]1S[C@](C)(C=O)[C@H]1C
1. C[C@H]1S[C@@H]2O[C@]2(C)[C@H]1C; ΔE 16 kJ/mol
2. CC(=S)C(C)/C(C)=C\O; ΔE 33 kJ/mol

---

# C=C(N)OC(C)[SiH3]
1. C=C[SiH3].CC(N)=O; ΔE -47 kJ/mol
2. C[C@H]1O[C@H](N)C[SiH2]1; ΔE -83 kJ/mol
3. CC(=[NH2+])OC(C)[SiH2-]; ΔE 128 kJ/mol  ([1,5] hydrogen shift)
4. CC(N)=O.CC=[SiH2]; ΔE 28 kJ/mol
5. C[C@H]1O[C@@]1(N)C[SiH3]; ΔE -9 kJ/mol
6. C=C1N[SiH2]C(C)O1.[H][H]; ΔE -5 kJ/mol  (loss of hydrogen)
7. CC(=N)OC(C)[SiH3]; ΔE -54 kJ/mol  ([1,3] hydrogen shift)
8. C=C(N)O.C=C[SiH3]; ΔE 52 kJ/mol